Computed activation energies (gas phase, no zero-point energy; relative to separate molecules; machine-learned potential)

# CC1=C[C@@H](C)C(C)=N[C@@H]1S

| product | barrier (kcal/mol) | kind |
|---|---|---|
| Cc1cnc(C)c(C)c1.S | 33.5 ± 0.7 | loss of hydrogen sulfide |
| C/C=C/C(C)=C\S.CC#N | 56.7 ± 0.7 | retro-[4+2] cycloaddition |
| C/C=C/C(C)/C(C)=N\C=S | 72.6 ± 0.8 |  |
| C=C1[C@H](C)C[C@@]2(C)[C@@H](S)N12 | 82.0 ± 0.7 |  |

* * *

# O=CC1=[PH]=C1.O=c1ocns1

| product | barrier (kcal/mol) | kind |
|---|---|---|
| C1=NS[C@@]2(O1)OC=C1P[C@@H]1O2 | 31.3 ± 0.8 | cycloaddition |
| O=C[C@@]1([C@]2(O)OC=NS2)C=P1 | 39.8 ± 0.8 | addition |
| O=CC1=P[C@@H]1[C@@]1(O)OC=NS1 | 40.3 ± 0.8 | addition |
| O=C=C1P[C@@H]1[C@]1(O)OC=NS1 | 48.3 ± 0.8 | addition |

* * *

# CB(N)C[C@@H](C=O)[C@@H](O)F

| product | barrier (kcal/mol) | kind |
|---|---|---|
| CB(N)C/C=C\O.O=CF | 41.1 ± 0.7 |  |
| CB(N)CC(C=O)C=O.F | 47.9 ± 0.7 | loss of hydrogen fluoride |
| C.NB1C[C@@H](C=O)[C@H](F)O1 | 48.9 ± 0.7 | loss of methane |
| C[C@@H]1OB(N)C[C@@H]1[C@@H](O)F | 54.8 ± 0.8 |  |
| CB(N)C[C@H]1[C@H](O)O[C@H]1F | 56.6 ± 0.7 |  |
| CB(N)O[C@@H](F)[C@@H](C)C=O | 59.8 ± 0.7 |  |
| CB(N)C/C(C=O)=C/F.O | 72.7 ± 0.7 | loss of water |
| CB(N)C/C(=C/O)C(O)F | 74.3 ± 0.7 | [1,3] hydrogen shift |
| CB(N)CCC=O.O=CF | 88.6 ± 0.7 |  |

* * *

# CCOC(=C=O)C#N

| product | barrier (kcal/mol) | kind |
|---|---|---|
| C=C.N#CC(=O)C=O | 51.1 ± 0.6 | loss of ethylene |
| C=C.N#CC(O)=C=O | 63.4 ± 0.6 | loss of ethylene |
| CC=O.N#CC#CO | 66.6 ± 0.6 | loss of acetaldehyde |
| N=C=C1OCCC1=O | 93.4 ± 0.6 |  |

* * *

# CP(C)(F)=CC=[N+]([O-])[O-]

| product | barrier (kcal/mol) | kind |
|---|---|---|
| CP(C)C(F)C=[N+]([O-])[O-] | 1.2 ± 0.6 | [1,2] shift of a group |

* * *

# S=C=C1CN=C1Cl

| product | barrier (kcal/mol) | kind |
|---|---|---|
| C=NC(Cl)=C=C=S | 32.5 ± 0.5 | ring opening |
| [S-]C#CC[N+]#CCl | 54.1 ± 2.1 | ring opening |
| N#CC1=C(Cl)SC1 | 70.0 ± 0.5 |  |
| C=C(C#N)C(=S)Cl | 70.0 ± 0.5 |  |
| S=CC1=C(Cl)N=C1 | 80.8 ± 0.5 | [1,5] hydrogen shift |

* * *

# C#CNC(=O)N(C)N(C)CO

| product | barrier (kcal/mol) | kind |
|---|---|---|
| C#C/N=C(/O)N(C)N(C)CO | 45.8 ± 0.8 | [1,3] hydrogen shift |
| C#CNC(=O)N(C)NC.C=O | 46.2 ± 0.8 | loss of formaldehyde |
| C#CN/C(O)=N/C.C/N=C\O | 65.3 ± 0.8 |  |
| C=C=NC(=O)N(C)N(C)CO | 78.5 ± 0.8 |  |
| C#CN=C=O.CNN(C)CO | 86.2 ± 0.8 |  |

* * *

# COC(S)=C=S.O=C=CS

| product | barrier (kcal/mol) | kind |
|---|---|---|
| COC(=S)C(=S)C(=O)CS | 15.5 ± 0.7 | addition |
| COC(=[SH+])C=S.O=C=C[S-] | 19.3 ± 2.1 | hydrogen transfer between molecules |
| COC(=S)C(=S)C(S)C=O | 28.2 ± 0.7 | addition |

* * *

# C1NOP1.SC1=CCSS1

| product | barrier (kcal/mol) | kind |
|---|---|---|
| SC1(P2CNO2)CCSS1 | 22.8 ± 0.7 | addition |

* * *

# C/C=C(\F)CC.ClCC1=NC1

| product | barrier (kcal/mol) | kind |
|---|---|---|
| CCC(F)(CC)N1C/C1=C\Cl | 38.3 ± 0.8 | addition |
| CC[C@@H](F)[C@H](C)N1C=C1CCl | 45.9 ± 0.8 | addition |

* * *

# C=CC(P)C[SiH3]

| product | barrier (kcal/mol) | kind |
|---|---|---|
| [SiH3]C/C=C\CP | 48.4 ± 0.4 | [1,3] shift of a group |
| C[C@@H]1P[C@H]1C[SiH3] | 55.1 ± 0.4 |  |
| C[C@@H]1P[C@@H]1C[SiH3] | 55.6 ± 0.4 |  |
| PC1CC[SiH2]C1 | 58.5 ± 0.4 |  |
| C[C@@H]1[SiH2]C[C@@H]1P | 67.8 ± 0.4 |  |
| C=CC(C)P[SiH3] | 88.7 ± 0.4 |  |

* * *

# CN[C@@H]1C[C@](C)(Cl)CN1

| product | barrier (kcal/mol) | kind |
|---|---|---|
| C=C1CNC(NC)C1.Cl | 46.5 ± 0.7 | loss of hydrogen chloride |
| CNC1C=C(C)CN1.Cl | 47.7 ± 0.6 | loss of hydrogen chloride |
| C=C(C)C/[NH+]=C/NC.[Cl-] | 53.7 ± 0.6 | loss of chloride |
| C/N=C/CC(C)(Cl)CN | 58.6 ± 0.7 |  |
| CN/C=C/C(C)(Cl)CN | 76.2 ± 0.7 |  |